Calculated reaction energies (electronic energies, gas phase; reactants and products apart; ±0.6 kcal/mol)

product, reaction energy (kcal/mol)

Start: C[C@@H]([C@H](Br)CS)P(C)C
Br.CC(/C=C/S)P(C)C	19
C=C(Br)C(C)P(C)C.S	20


Start: O[C@@H]1N=CC[C@H]1F
N=CCC(F)C=O	10
F.OC1C=CC=N1	14
FC1C=CN=C1.O	22
F.OC1=CCC=N1	6
O[C@@H]1C[C@@H](F)C=N1	2
O=C/N=C\CCF	8


Start: CC1=C(O)C(C)(OCO)CC1
CC1=C(O)C(C)CC1.O=CO	-6
C=O.CC1=C(O)C(C)(O)CC1	16
CC(=C=O)CCC(C)OCO	18


Start: O=C1[BH2-][SH+]C1.O=CN1CS1
SCC1=[O+]C(N2CS2)O[BH2-]1	-21


Start: C[C@@H]1C=C2C=C(N)[C@H]21
CC1C=C=CC(N)=C1	-23
C/C=C\C1=CC(N)=C1	-10
CC1=CC2=C[C@H](N)[C@@H]12	6
C#C/C=C(N)\C=C\C	-38
C[C@@H]1CC2=CC(=N)[C@H]21	-14


Start: C=CCON.NC1C=CCO1
NO/C=C/C[C@@H]1CO[C@@H](N)C1	-27
NO/C=C/C[C@@H]1CCO[C@H]1N	-27
NOCCC[C@@H]1C=CO[C@H]1N	-28
C[C@@H](CON)[C@@H]1C=C(N)OC1	-31
NOCCCC1C=C(N)OC1	-30
C[C@@H](CON)N[C@H]1C=CCO1	-20